[R]C#N with pyrrole (addition): calculated barriers against R (gas phase, electronic energies; relative to separate molecules; lowest routes found; ±0.7 kcal/mol)

R = trimethylsilyl: C[Si](C)(C)C#N.c1cc[nH]c1 → C[Si](C)(C)C(=N)C1C=CN=C1

| R | barrier (kcal/mol) | reaction energy (kcal/mol) |
|---|---|---|
| hydroxy | 43 | -11 |
| dimethylamino | 42 | 1 |
| trimethylsilyl | 48 | 23 |
| 2-furyl | 47 | 5 |
| amino | 44 | -1 |
| hydroxymethyl | 46 | 5 |
| 2-hydroxyethyl | 50 | 12 |
| ethyl | 48 | 12 |
| carboxymethyl | 48 | 8 |
| ethynyl | 49 | 9 |